Calculated relative energies of isomers, kcal/mol (gas phase, electronic energies; best shapes found)

isomer,energy
CCCC1(O)CN(C)CO1,0.0
CCC(CN(C)C=O)OC,0.4 ± 0.7
CCC1(OC)CN(C)CO1,11.2 ± 0.7

isomer,energy
N#CC(O)(CF)c1ccco1,0.0
N#C[C@]1(CF)O[C@@]12CC=CO2,23.7 ± 0.8
N#C[C@]1(CF)O[C@@]12C=CCO2,24.0 ± 0.8

isomer,energy
CS/C=C/C(=O)CN(C)C,0.0
CS/C=C/C(O)=C/N(C)C,5.1 ± 0.7
C/[S+]=C/C/C([O-])=C/N(C)C,42.1 ± 2.1

isomer,energy
O=C1C=COC1CC1CC1,0.0
C=C/C=C\CC(=O)CC=O,2.2 ± 0.4
C=CC/C=C/C(=O)CC=O,4.1 ± 0.4
O=CCC(=O)/C=C/C1CC1,7.9 ± 0.4
O=C(/C=C/O)/C=C/C1CC1,12.7 ± 0.4
O=C/C=C(O)\C=C\C1CC1,12.8 ± 0.4